Easiest reactions found, calculated (electronic energies, gas phase; reactants and products apart; closed-shell steps only; machine-learned potential, ±3 kJ/mol)

product, barrier, reaction energy (kJ/mol)

# C/C(C=N)=C\F.N[C@H]1C[C@]1(O)Cl
C/C(=C/N)[C@H](F)O[C@]1(Cl)C[C@@H]1N	84	-73
C/C(=C/N)[C@@H](F)[C@H]1[C@H](N)[C@@]1(O)Cl	190	-83
# COC(O)(OC)OCSCO
COC(=O)OC.OCSCO	127	-24
CO.COC(=O)OCSCO	177	-5
C=O.COC(O)(OC)OCS	241	93
C=S.COC(O)(OC)OCO	277	88
COC(=O)O.COCSCO	313	-28
# C/C(Cl)=C(\Cl)C(C)O
CC(=O)/C=C(/C)Cl.Cl	291	11
C=C=C(Cl)C(C)O.Cl	295	135
C=C/C(Cl)=C(/C)Cl.O	315	48
C[C@H]1O[C@@]1(Cl)[C@H](C)Cl	332	37
C=C(Cl)/C(Cl)=C\C.O	346	67
C/C(Cl)=C\Cl.CC=O	353	65
CC(O)C1=C(Cl)C1.Cl	355	221